Easiest reactions found, calculated (gas phase, electronic energies; products apart; closed-shell steps only; from a machine-learned potential)

From C#CC/C=N/CCC=C
  C#CCC(CC=C)N=C   Ea = 33 ± 1 kcal/mol, ΔE 1 ± 1 kcal/mol  ([3,3] sigmatropic shift)
  C#C/C=C\NCCC=C   Ea = 65 ± 1 kcal/mol, ΔE -3 ± 1 kcal/mol  ([1,3] hydrogen shift)
  C#CC[C@@H]1N=CC[C@@H]1C   Ea = 70 ± 1 kcal/mol, ΔE -23 ± 1 kcal/mol
  C#CCC1CCCC=N1   Ea = 77 ± 1 kcal/mol, ΔE -23 ± 1 kcal/mol

From C=NCc1ccc(C#N)cc1
  [CH2-]/[NH+]=C\c1ccc(C#N)cc1   Ea = 69 ± 1 kcal/mol, ΔE 23 ± 1 kcal/mol  ([1,2] hydrogen shift)
  C=N/C=C1\C=CC(C#N)=CC1   Ea = 90 ± 1 kcal/mol, ΔE 25 ± 1 kcal/mol  ([1,3] hydrogen shift)

From CS(=O)(=O)C/N=C/N
  CS(=O)(=O)CNC=N   Ea = 50 ± 1 kcal/mol, ΔE 0 ± 1 kcal/mol  ([1,3] hydrogen shift)
  CS(=O)(O)=C/N=C/N   Ea = 67 ± 1 kcal/mol, ΔE 48 ± 1 kcal/mol  ([1,3] hydrogen shift)
  CS1(=O)(O)CN=C1N   Ea = 72 ± 1 kcal/mol, ΔE 60 ± 1 kcal/mol
  C=[N+](CN)S(=C)(=O)[O-]   Ea = 82 ± 1 kcal/mol, ΔE 47 ± 1 kcal/mol

From CC#C/C=N/CSC
  C=NCC#CC.C=S   Ea = 47 ± 1 kcal/mol, ΔE 30 ± 1 kcal/mol
  C=C=C=CNCSC   Ea = 62 ± 1 kcal/mol, ΔE 11 ± 1 kcal/mol  ([1,5] hydrogen shift)
  C=NC=C=C(C)SC   Ea = 67 ± 1 kcal/mol, ΔE 0 ± 1 kcal/mol  ([1,5] shift of a group)
  CC1=C=CNCSC1   Ea = 74 ± 1 kcal/mol, ΔE -2 ± 1 kcal/mol
  CC=C=C/N=C/SC   Ea = 81 ± 1 kcal/mol, ΔE -5 ± 1 kcal/mol  ([1,5] hydrogen shift)
  CC#CC1CSCN1   Ea = 84 ± 1 kcal/mol, ΔE -13 ± 1 kcal/mol

From CC(=O)/C=N/COc1ccccc1
  C=C1OC1NCOc1ccccc1   Ea = 53 ± 1 kcal/mol, ΔE 35 ± 1 kcal/mol
  CC(O)=C=NCOc1ccccc1   Ea = 73 ± 1 kcal/mol, ΔE 28 ± 1 kcal/mol  ([1,3] hydrogen shift)

From FC(F)(F)O/C=N/CS
  FC(F)(F)O/C=[NH+]/C[S-]   Ea = 40 ± 1 kcal/mol, ΔE 34 ± 1 kcal/mol  ([1,3] hydrogen shift)

From COC(=O)C/N=C/CC#N
  COC(=O)CN/C=C/C#N   Ea = 59 ± 1 kcal/mol, ΔE -4 ± 1 kcal/mol  ([1,3] hydrogen shift)
  CO/C([O-])=C/[NH+]=C/CC#N   Ea = 66 ± 1 kcal/mol, ΔE 18 ± 1 kcal/mol  ([1,2] hydrogen shift)
  C=C(O)OC.N#CCC#N   Ea = 66 ± 1 kcal/mol, ΔE 28 ± 1 kcal/mol
  CO[C@@H]1C=N[C@H](CC#N)O1   Ea = 71 ± 1 kcal/mol, ΔE 10 ± 1 kcal/mol
  COC(=O)Cn1cccn1   Ea = 81 ± 1 kcal/mol, ΔE -6 ± 1 kcal/mol
  C=O.N#CC/C=N/C[C]O   Ea = 107 ± 1 kcal/mol, ΔE 84 ± 1 kcal/mol  (loss of formaldehyde)

From CS(=O)C/N=C/CC#N
  C=NCCC#N.C=S=O   Ea = 43 ± 1 kcal/mol, ΔE 18 ± 1 kcal/mol
  [CH2-][S+](O)C/N=C/CC#N   Ea = 51 ± 1 kcal/mol, ΔE 29 ± 1 kcal/mol  ([1,3] hydrogen shift)
  C[S+](O)[CH-]/N=C/CC#N   Ea = 52 ± 1 kcal/mol, ΔE 23 ± 1 kcal/mol  ([1,3] hydrogen shift)
  CS(=O)C/N=C/C1C=N1   Ea = 80 ± 2 kcal/mol, ΔE 39 ± 1 kcal/mol

From C/C=N\C
  C=CN=C.[H][H]   Ea = 66 ± 1 kcal/mol, ΔE 35 ± 1 kcal/mol  (loss of hydrogen)
  C[C]NC   Ea = 80 ± 1 kcal/mol, ΔE 31 ± 1 kcal/mol  ([1,2] hydrogen shift)

From C=NCC1CC1
  C=CCCN=C   Ea = 62 ± 1 kcal/mol, ΔE -6 ± 1 kcal/mol
  C1=CC1.C=NC   Ea = 73 ± 1 kcal/mol, ΔE 52 ± 1 kcal/mol

From S/C=N/Cc1ccco1
  S=CNCc1ccco1   Ea = 28 ± 1 kcal/mol, ΔE -12 ± 1 kcal/mol  ([1,3] hydrogen shift)
  O=C\C=C/C=C\N=C\S   Ea = 81 ± 1 kcal/mol, ΔE 11 ± 1 kcal/mol
  S/C=N/C=C1/C=CCO1   Ea = 87 ± 1 kcal/mol, ΔE 10 ± 1 kcal/mol  ([1,5] hydrogen shift)
  C=C=CC(=O)C/N=C/S   Ea = 92 ± 1 kcal/mol, ΔE 27 ± 1 kcal/mol

From C#CCN=C
  C#N.C=C=C   Ea = 43 ± 1 kcal/mol, ΔE 0 ± 1 kcal/mol  (loss of hydrogen cyanide)
  C#C[CH-][NH+]=C   Ea = 64 ± 1 kcal/mol, ΔE 21 ± 1 kcal/mol  ([1,2] hydrogen shift)
  C1=CCN=C1   Ea = 68 ± 1 kcal/mol, ΔE -41 ± 1 kcal/mol